Easiest reactions found, calculated (gas phase, no zero-point energy; reactants and products apart; closed-shell steps only)

product, barrier, reaction energy (eV)

Start: C/C=C/SCF.CC1(O)C=CO1
C[C@H](CSCF)C[C@]1(O)C=CO1	3.75 ± 0.04	-0.90 ± 0.04

* * *

Start: CO[C@H](O)[C@@](O)([SiH3])C(C)=O
CC(=O)C(O)([SiH3])C=O.CO	1.89 ± 0.03	0.60 ± 0.03
CC=O.COC(O)C(=O)[SiH3]	4.48 ± 0.03	1.05 ± 0.03

* * *

Start: C=C1SN2OC12.O=COPCF
C[C@]1(P(CF)OC=O)SN2O[C@@H]21	1.49 ± 0.04	-1.41 ± 0.04

* * *

Start: C/C=C/OC=N.CCSC(F)=S
C=C[C@H](OC=N)[C@@](F)(S)SCC	1.65 ± 0.04	-0.33 ± 0.04
CCS[C@](F)(C=N)S[C@H](C)C=O	2.45 ± 0.04	-0.58 ± 0.04

* * *

Start: C/C=C/OC=O.C=NOC(N)F
C=C[C@H](CNO[C@@H](N)F)OC=O	1.48 ± 0.04	-0.59 ± 0.04
C=NO[C@H](F)N[C@H](C)COC=O	2.54 ± 0.04	-0.79 ± 0.04

* * *

Start: C=C1CC(F)C1
C=C1C=CC1.F	2.77 ± 0.02	0.74 ± 0.02
F[C@H]1C[C@@H]2C[C@@H]21	3.23 ± 0.09	0.37 ± 0.02
FC[C@@]12C[C@H]1C2	3.50 ± 0.02	0.97 ± 0.02